Easiest reactions found, calculated (electronic energies, gas phase; relative to separate molecules; products apart, ions in contact; closed-shell steps only)

CC(C=C(N)N)C(C)(C)C
→ CC(/C=C(/[NH-])[NH3+])C(C)(C)C: energy change +45 ± 1 kcal/mol, Ea = 55 ± 1 kcal/mol
→ CC(CC(=N)N)C(C)(C)C: energy change -8 ± 1 kcal/mol, Ea = 60 ± 1 kcal/mol
→ C/C=C/C(N)N.C=C(C)C: energy change +30 ± 1 kcal/mol, Ea = 68 ± 1 kcal/mol

---

NN1C(O)CP1CNO
→ C=N.NN1C(O)CP1O: energy change -37 ± 1 kcal/mol, Ea = 42 ± 1 kcal/mol
→ NNP(CC=O)CNO: energy change -6 ± 1 kcal/mol, Ea = 53 ± 2 kcal/mol
→ N=CP1CC(O)N1N.O: energy change -26 ± 1 kcal/mol, Ea = 59 ± 1 kcal/mol
→ N/N=C/CP(O)CNO: energy change -16 ± 1 kcal/mol, Ea = 59 ± 1 kcal/mol
→ C=N.N[N+]1=PCC1O.[OH-]: energy change +51 ± 2 kcal/mol, Ea = 60 ± 2 kcal/mol
→ C=PCNO.N/N=C\O: energy change +22 ± 1 kcal/mol, Ea = 62 ± 1 kcal/mol

---

C/N=C(/O)C(C)(N)CS
→ CNC(=O)C(C)(N)CS: energy change -22 ± 1 kcal/mol, Ea = 30 ± 1 kcal/mol

---

O=NOCC1CCO1
→ N=O.O=CC1CCO1: energy change +15 ± 2 kcal/mol, Ea = 43 ± 1 kcal/mol
→ C=C1CCO1.O=NO: energy change +12 ± 1 kcal/mol, Ea = 63 ± 1 kcal/mol
→ O=NO/C=C\CCO: energy change -9 ± 1 kcal/mol, Ea = 66 ± 1 kcal/mol
→ C=CCON=O.C=O: energy change +12 ± 1 kcal/mol, Ea = 66 ± 2 kcal/mol
→ C=C.O=CCON=O: energy change +10 ± 1 kcal/mol, Ea = 67 ± 1 kcal/mol
→ O=NOC1CCOC1: energy change -18 ± 1 kcal/mol, Ea = 69 ± 1 kcal/mol

---

CC(O)/C(C#N)=C\O
→ C/C=C(/C#N)C=O.O: energy change +11 ± 1 kcal/mol, Ea = 33 ± 1 kcal/mol
→ CC=O.N=C=C=CO: energy change +55 ± 1 kcal/mol, Ea = 64 ± 1 kcal/mol
→ CC=O.N#C/C=C/O: energy change +19 ± 1 kcal/mol, Ea = 86 ± 1 kcal/mol
→ CC1OC(=N)/C1=C/O: energy change +18 ± 1 kcal/mol, Ea = 87 ± 1 kcal/mol

---

C=C1/C(=C/O)[C@@H]2[C@H](Cl)[C@@H]2[C@@H]1C
→ C=C1C(C=O)=C[C@H](CCl)[C@@H]1C: energy change -18 ± 1 kcal/mol, Ea = 53 ± 1 kcal/mol

---

N=CC1CC=C(O)N1
→ N=CC1CC=C([O-])[NH2+]1: energy change +13 ± 1 kcal/mol, Ea = 44 ± 1 kcal/mol
→ N=CC(N)CC=C=O: energy change +10 ± 1 kcal/mol, Ea = 47 ± 1 kcal/mol
→ N[C@H]1[C@@H]2C[C@H]1C(=O)N2: energy change -4 ± 1 kcal/mol, Ea = 53 ± 1 kcal/mol
→ N=CC1CCC(=O)N1: energy change -25 ± 1 kcal/mol, Ea = 54 ± 1 kcal/mol
→ O[C@@]12CC[C@@H](C=N1)N2: energy change -8 ± 1 kcal/mol, Ea = 59 ± 1 kcal/mol
→ OC1=N[C@@H]2CN[C@H]1C2: energy change -10 ± 1 kcal/mol, Ea = 68 ± 1 kcal/mol
→ N[C@H]1[C@@H]2C[C@H]1C(O)=N2: energy change +10 ± 1 kcal/mol, Ea = 68 ± 1 kcal/mol
→ C=N.Oc1ccc[nH]1: energy change +10 ± 1 kcal/mol, Ea = 71 ± 1 kcal/mol
→ N=CC1CCC(O)=N1: energy change -15 ± 1 kcal/mol, Ea = 77 ± 1 kcal/mol
→ N=CC1CC=C([OH2+])[N-]1: energy change +74 ± 1 kcal/mol, Ea = 80 ± 1 kcal/mol

---

CC#CC(C)OS(C)(=O)=O
→ CC=C=C(C)OS(C)(=O)=O: energy change +4 ± 1 kcal/mol, Ea = 36 ± 1 kcal/mol
→ C=CC#CC.CS(=O)(=O)O: energy change +15 ± 1 kcal/mol, Ea = 42 ± 1 kcal/mol
→ C=S(=O)(O)OC(C)C#CC: energy change +48 ± 1 kcal/mol, Ea = 70 ± 1 kcal/mol
→ CC#CC1(C)OS1(C)(=O)O: energy change +56 ± 1 kcal/mol, Ea = 74 ± 1 kcal/mol

---

O=C=NNC(=O)Cl
→ O=C=N/N=C(/O)Cl: energy change +12 ± 1 kcal/mol, Ea = 51 ± 1 kcal/mol

---

CSC(=N)C(=S)C(F)S
→ CSC(=N)[C@@]1(S)S[C@H]1F: energy change +1 ± 1 kcal/mol, Ea = 38 ± 1 kcal/mol
→ CSC(=N)C(=S)C=S.F: energy change +11 ± 1 kcal/mol, Ea = 50 ± 1 kcal/mol
→ CSC1=N[C@@]1(S)[C@@H](F)S: energy change +20 ± 1 kcal/mol, Ea = 59 ± 2 kcal/mol
→ CSC(=N)/C(S)=C(\F)S: energy change 0 ± 1 kcal/mol, Ea = 59 ± 1 kcal/mol
→ CNC(=S)C(=S)C(F)S: energy change -9 ± 1 kcal/mol, Ea = 64 ± 1 kcal/mol
→ CSC(=[NH2+])/C([S-])=C(\F)S: energy change +5 ± 1 kcal/mol, Ea = 67 ± 2 kcal/mol
→ CSC=N.FC1SC1=S: energy change +25 ± 1 kcal/mol, Ea = 68 ± 1 kcal/mol

---

CCC(N)CBr.N=C(O)C(=N)F
→ CCC(CBr)NC(=N)C(=N)O.F: energy change -10 ± 1 kcal/mol, Ea = 32 ± 1 kcal/mol
→ CC[C@@](N)(CBr)[C@](N)(O)C(=N)F: energy change -7 ± 1 kcal/mol, Ea = 95 ± 1 kcal/mol

---

CCCCC(C)CCl
→ C=C(C)CCCC.Cl: energy change +17 ± 1 kcal/mol, Ea = 60 ± 1 kcal/mol
→ CCCCC(C)(C)Cl: energy change -5 ± 1 kcal/mol, Ea = 63 ± 1 kcal/mol
→ C=C.CCC(C)CCl: energy change +25 ± 1 kcal/mol, Ea = 96 ± 2 kcal/mol